Substituent effects on [R]C(C=O)=CC=C (ring closure (ring of 4)), computed (electronic energies, gas phase; lowest routes found)

R = methylthio: C=C/C=C(\C=O)SC → CSC1(C=O)C=CC1

barrier, reaction energy (kcal/mol)
R = dimethylamino, 31 ± 1, +15 ± 1
R = mercapto, 32 ± 1, +14 ± 1
R = methylthio, 34 ± 1, +11 ± 1
R = methoxy, 35 ± 1, +15 ± 1
R = chloro, 36 ± 1, +11 ± 1
R = trifluoromethoxy, 38 ± 1, +11 ± 1
R = cyano, 39 ± 1, +13 ± 1
R = fluoromethyl, 44 ± 1, +11 ± 1
R = 2-hydroxyethyl, 45 ± 1, +13 ± 1
R = trifluoromethyl, 45 ± 1, +11 ± 1
R = difluoromethyl, 46 ± 1, +11 ± 1
R = silyl, 47 ± 1, +14 ± 1
R = amino, 55 ± 2, +17 ± 1